Calculated reactions, lowest barriers found (gas phase, no zero-point energy; relative to separate molecules; ±3 kJ/mol)

{"reactant": "COCOC.CO[C]C1=NS1", "reactions_kj_mol": [{"product": "COC(OC)C(OC)C1=NS1", "barrier": 43, "reaction_energy": -279, "type": "addition"}, {"product": "COCOC(C)(OC)C1=NS1", "barrier": 171, "reaction_energy": -299}]}

* * *

{"reactant": "BrC1=CCCN1.C/C=N/SC", "reactions_kj_mol": [{"product": "CSN[C@@H](C)[C@@H]1CCN=C1Br", "barrier": 122, "reaction_energy": -106, "type": "addition"}, {"product": "CSN[C@@H](C)[C@@]1(Br)C=CCN1", "barrier": 162, "reaction_energy": -96, "type": "addition"}]}